[1,3] shift of a group, calculated reaction energy and barrier (gas phase, electronic energies; closed-shell steps only)

(reaction energy, barrier; kcal/mol)
NCC=C=S | C#CSCN | 13 ± 1 | 54 ± 1
C#CN1COCNS1 | C1=CSNCOCN=1 | -26 ± 1 | 52 ± 2
CC1(O)OCCC1=C=O | CC1=C(C(=O)O)CCO1 | -28 ± 1 | 36 ± 1
CSCSC(C)C | CC(C)[S+](C)C[S-] | 35 ± 1 | 75 ± 1
C=C1SC[SiH2]C1CC | CCC1[SiH2]CCC1=S | -1 ± 1 | 65 ± 2
NC1(O)[SiH2]CC=C1C=S | [NH2+]=C1[SiH2]CC=C1C(O)[S-] | 23 ± 1 | 52 ± 1
COC(=O)OC#N | COC(=O)N=C=O | -27 ± 1 | 52 ± 1
BrC1=C[C@H]2OC[C@@H]12 | Br[C@]12C=C[C@H]1CO2 | -1 ± 1 | 51 ± 2
NOCOC(Cl)=C1CC1 | NOCC1(C(=O)Cl)CC1 | -37 ± 1 | 60 ± 2
CCC1(SS)N=CCCO1 | CCC1=NC(SS)CCO1 | -8 ± 1 | 34 ± 1
Cl[C@]1(Br)CC[C@H]2C=C(C2)O1 | O=C1C[C@H]2CC[C@](Cl)(Br)[C@@H]12 | -54 ± 1 | 34 ± 2
C/C(Cl)=C(/C)CS | C=C(C)C(C)(S)Cl | 2 ± 1 | 57 ± 2
O=C(C[SiH3])OC(=O)CCF | C=C(O[SiH3])OC(=O)CCF | -3 ± 1 | 36 ± 1
CSCC(=O)OC(=O)C[SiH3] | C=C(O[SiH3])OC(=O)CSC | -1 ± 1 | 36 ± 1
CC(C)=NO/C(F)=C(/F)Cl | CC(C)=NC(F)(Cl)C(=O)F | -58 ± 1 | 18 ± 2